Lowest calculated barriers found (gas phase, no zero-point energy; reactants and products apart; closed-shell steps only)

CCO[C@@H](CC)[C@@H](O)NC

| product | barrier (kcal/mol) | reaction energy (kcal/mol) |
|---|---|---|
| CCOC(C=O)CC.CN | 40 ± 1 | 16 ± 1 |
| CCO/C(=C/NC)CC.O | 58 ± 1 | 16 ± 1 |
| C=C.CC[C@H](O)[C@@H](O)NC | 75 ± 1 | 18 ± 1 |
| CC/C=C(/O)NC.CCO | 78 ± 1 | 16 ± 1 |


C=C(OC)C1=CCC=C1C

| product | barrier (kcal/mol) | reaction energy (kcal/mol) |
|---|---|---|
| C=C(OC)C1=C(C)C=CC1 | 29 ± 1 | -1 ± 1 |
| C=C(OC)C1=C(C)CC=C1 | 34 ± 1 | 0 ± 1 |
| C=[O+][C-](C)C1=CCC=C1C | 58 ± 1 | 42 ± 1 |


C=C1CNP1.C=CC1=NOC1

| product | barrier (kcal/mol) | reaction energy (kcal/mol) |
|---|---|---|
| CC(CC1=PNC1)C1=NOC1 | 20 ± 1 | -31 ± 1 |
| C=CC1=CON1CC1CNP1 | 38 ± 1 | -11 ± 1 |
| C=C=C1CON1CC1CNP1 | 51 ± 1 | 2 ± 1 |


P[C@@H](Cl)[C@@H]1C[C@@H]1S

| product | barrier (kcal/mol) | reaction energy (kcal/mol) |
|---|---|---|
| Cl.P=C[C@@H]1C[C@@H]1S | 52 ± 1 | 15 ± 1 |
| C[C@H](C=S)[C@@H](P)Cl | 59 ± 1 | -7 ± 1 |
| P.S=CC/C=C/Cl | 60 ± 1 | 19 ± 1 |
| Cl.P/C=C1/CC1S | 64 ± 1 | 27 ± 1 |
| CC(S)/C=C(\P)Cl | 80 ± 2 | -7 ± 1 |


NC1=C(S)CC(S)C1

| product | barrier (kcal/mol) | reaction energy (kcal/mol) |
|---|---|---|
| N[C@@]12C[C@@H](C[C@H]1S)S2 | 37 ± 1 | 9 ± 1 |
| [NH2+]=C1C[C@@H](S)C[C@H]1[S-] | 38 ± 1 | 21 ± 1 |
| N=C1CC(S)CC1=S.[H][H] | 61 ± 1 | 33 ± 1 |
| NC1=C(S)CC=C1.S | 67 ± 1 | 18 ± 1 |
| C/C(S)=C(/N)CC=S | 76 ± 1 | 18 ± 1 |
| C/C(N)=C(/S)CC=S | 78 ± 1 | 16 ± 1 |
| N=C1C[C@@H](S)C[C@@H]1S | 85 ± 1 | 3 ± 1 |


CC1(C#N)C=C(Br)CCO1

| product | barrier (kcal/mol) | reaction energy (kcal/mol) |
|---|---|---|
| C#N.CC1=CC(Br)=CCO1 | 59 ± 1 | 24 ± 1 |
| CC1=CC(Br)=CCO1.[C-]#[NH+] | 63 ± 1 | 39 ± 1 |
| CC(=C=N)/C=C(/Br)CC=O | 69 ± 1 | 26 ± 1 |
| C=C(C#N)/C=C(/Br)CCO | 73 ± 1 | 12 ± 1 |
| C/C(C#N)=C/C(Br)CC=O | 74 ± 1 | -1 ± 1 |
| C=C/C(Br)=C\C(C)(O)C#N | 76 ± 1 | 15 ± 1 |
| C[C@@]12C=C(Br)[C@@H](CO1)C2=N | 95 ± 1 | 15 ± 1 |


C/C=C/CN(C)N(C)C#CCl

| product | barrier (kcal/mol) | reaction energy (kcal/mol) |
|---|---|---|
| C=NC/C=C/C.CN=C=CCl | 34 ± 1 | -20 ± 1 |


C=N/N=C/NC.CN1BC1C#N

| product | barrier (kcal/mol) | reaction energy (kcal/mol) |
|---|---|---|
| C/N=N/[C@@H](NC)B1[C@@H](C#N)N1C | 57 ± 1 | -10 ± 1 |


C[SiH]1CCN=CN1O

| product | barrier (kcal/mol) | reaction energy (kcal/mol) |
|---|---|---|
| C[SiH]1CCN=CNO1 | 54 ± 1 | -6 ± 1 |
| C[SiH]1CC=NC=N1.O | 57 ± 1 | -22 ± 1 |
| C[Si]1=NC=NCC1.O | 79 ± 1 | -3 ± 1 |
| C[SiH]1CCN=C=N1.O | 79 ± 2 | -14 ± 1 |
| C[Si@@H]1CCN[C@H]2ON21 | 82 ± 1 | 15 ± 1 |


C[C@@H]1C(=O)O[C@@H]1N

| product | barrier (kcal/mol) | reaction energy (kcal/mol) |
|---|---|---|
| C/C=C\N.O=C=O | 21 ± 1 | -8 ± 1 |
| CC=C=O.NC=O | 46 ± 1 | 20 ± 1 |
| CC(C=O)C(N)=O | 57 ± 1 | -9 ± 1 |


CCC1=CCCC(CO)C1

| product | barrier (kcal/mol) | reaction energy (kcal/mol) |
|---|---|---|
| CC[C@@H]1C[C@@H]2CC[C@H]1OC2 | 71 ± 1 | -4 ± 1 |
| C=C1CCC=C(CC)C1.O | 74 ± 1 | 10 ± 1 |
| CC[C@@H]1C[C@@H]2CC[C@H]1[C@H]2O | 76 ± 2 | -7 ± 1 |


CC(=S)C(=S)C(=S)C#CCN

| product | barrier (kcal/mol) | reaction energy (kcal/mol) |
|---|---|---|
| CC(=S)C1SNCC#CC1=S | 61 ± 1 | 8 ± 1 |
| C#CC(=S)C(=S)C(C)=S.C=N | 72 ± 1 | 27 ± 1 |
| C=C1SSC1C(=S)C#CCN | 74 ± 2 | 0 ± 1 |
| CC(=S)C(=S)C1C#CCNS1 | 79 ± 1 | 22 ± 1 |